Substituent effects on [R]C=CC with phosphaethene (addition), computed (gas phase, no zero-point energy; relative to separate molecules; lowest routes found)

R = carbamoyl: C/C=C/C(N)=O.C=P → C=CC(CP)C(N)=O

barrier, kJ/mol
C=CC.C=P → C=CCCP: 88 ± 1
C/C=C/C(N)=O.C=P → C=CC(CP)C(N)=O: 92 ± 2
C/C=C/C(F)(F)F.C=P → C=CC(CP)C(F)(F)F: 93 ± 3
C/C=C/c1ccc(Cl)cc1.C=P → C=CC(CP)c1ccc(Cl)cc1: 95 ± 4
C/C=C/C=O.C=P → C=CC(C=O)CP: 103 ± 2